Lowest calculated barriers found (electronic energies, gas phase; reactants and products apart; machine-learned potential, ±3 kJ/mol)

product, barrier, reaction energy (kJ/mol)

Start: N#CCCCl.O=C=C(O)S
N=C(CCCl)C(=O)C(O)=S	78	-121
N=C(CCCl)C(=O)C(=O)S	84	-136
O=C(/N=C/CCCl)C(O)=S	109	-142
N=C(CCCl)SC(O)=C=O	169	-50
O=C(N=C=CCCl)C(O)S	180	-42
N=C(CCCl)OC(S)=C=O	190	-45


Start: C=C[C@@H](F)[C@H](C)OCO
C=C[C@@H](F)[C@H](C)O.C=O	204	65
C/C=C/F.C=COCO	260	104
C=C/C(F)=C/C.OCO	296	42
C=C=CC(C)OCO.F	299	99
C=CC(F)C=C.OCO	303	77
C=CC(F)C(C)=O.CO	339	40
C[C@@H]1C[C@H](OCO)[C@@H]1F	420	7